Lowest calculated barriers found (gas phase, no zero-point energy; reactants and products apart; closed-shell steps only; machine-learned potential)

# C=C(OC)C(C)(C)/C(N)=C/S
* C=C(OC)C(C)(C)C(=N)CS, activation energy 1.62 ± 0.03 eV, ΔE 0.08 ± 0.03 eV
* CO[C@@]1(C)[C@H](S)C(=N)C1(C)C, activation energy 2.33 ± 0.03 eV, ΔE 0.11 ± 0.03 eV

---

# CN=C=C(Cl)SC
* C=N/[C-]=C(/Cl)[SH+]C, activation energy 2.72 ± 0.02 eV, ΔE 2.49 ± 0.02 eV  ([1,5] hydrogen shift)
* C/N=C(/C)C(=S)Cl, activation energy 3.20 ± 0.09 eV, ΔE -0.67 ± 0.02 eV  ([1,3] shift of a group)

---

# CC(F)/N=C(\N)N[SiH3]
* C/C=N/C(=N)N[SiH3].F, activation energy 0.80 ± 0.02 eV, ΔE 0.77 ± 0.02 eV  (loss of hydrogen fluoride)
* CC(F)N/C(N)=N/[SiH3], activation energy 1.81 ± 0.02 eV, ΔE 0.06 ± 0.02 eV  ([1,3] hydrogen shift)
* CC(F)N=C=N[SiH3].N, activation energy 2.44 ± 0.02 eV, ΔE 0.97 ± 0.02 eV  (loss of ammonia)

---

# CC1=C(N2NO2)N1.NPC(S)CO
* C[C-]1[NH2+][C@@]1(OC[C@@H](S)PN)N1NO1, activation energy 0.87 ± 0.04 eV, ΔE -0.51 ± 0.04 eV  (addition)

---

# COC(Br)C(=O)N[SiH3]
* COC(Br)C(=N)O[SiH3], activation energy 0.97 ± 0.02 eV, ΔE 0.19 ± 0.02 eV  ([1,3] shift of a group)
* COC(Br)/C(O)=N\[SiH3], activation energy 2.21 ± 0.02 eV, ΔE 0.65 ± 0.02 eV  ([1,3] hydrogen shift)
* CBr.O=CC(=O)N[SiH3], activation energy 3.11 ± 0.03 eV, ΔE 0.31 ± 0.02 eV  (loss of bromomethane)
* C=O.O/C(=C/Br)N[SiH3], activation energy 3.15 ± 0.03 eV, ΔE 1.64 ± 0.02 eV  (loss of formaldehyde)

---

# C1=C2CSC2CN1
* SCC1=CCN=C1, activation energy 2.48 ± 0.02 eV, ΔE -0.90 ± 0.02 eV

---

# FC1=C[C@@H]2N[C@H]12.N1N[C@H]2O[C@@H]12
* F[C@]1(N2N[C@H]3O[C@H]32)C[C@@H]2N[C@@H]21, activation energy 1.31 ± 0.03 eV, ΔE -1.78 ± 0.03 eV  (addition)

---

# CCC(C)PCCN
* C=CPC(C)CC.N, activation energy 2.91 ± 0.02 eV, ΔE 0.62 ± 0.02 eV  (loss of ammonia)
* C=PC(C)CC.CN, activation energy 3.26 ± 0.02 eV, ΔE 1.03 ± 0.02 eV  (loss of methylamine)
* C.CC/C=P/CCN, activation energy 3.81 ± 0.09 eV, ΔE 0.80 ± 0.02 eV  (loss of methane)
* C/C=P\CCN.CC, activation energy 3.91 ± 0.02 eV, ΔE 0.92 ± 0.02 eV  (loss of ethane)
* C=N.CCC(C)PC, activation energy 4.36 ± 0.02 eV, ΔE 0.87 ± 0.02 eV

---

# CC(C)ON.FC1C=NOC1
* CC(C)ON[C@@H]1NOC[C@H]1F, activation energy 2.20 ± 0.04 eV, ΔE -0.44 ± 0.03 eV  (addition)

---

# CC[C@@H](F)[C@H](C)P(C)[SiH3]
* CC[C@@H]1[C@H](C)P1C.F[SiH3], activation energy 2.04 ± 0.03 eV, ΔE -0.64 ± 0.03 eV

---

# C[C@@]12C[C@@H]1O[C@@H]2N
* C/C(=C\N)CC=O, activation energy 1.31 ± 0.02 eV, ΔE -1.18 ± 0.02 eV
* CC1=CC1.NC=O, activation energy 2.76 ± 0.02 eV, ΔE 0.55 ± 0.02 eV  (retro-[2+2] cycloaddition)

---

# COCN(C)P.O=C1[C@H]2N=N[C@@H]12
* COC[N+](C)=[PH2]C1N=NC=C1[O-], activation energy 0.21 ± 0.04 eV, ΔE -2.53 ± 0.04 eV